Calculated reaction path (gas phase, electronic energies; machine-learned potential, ±0.03 eV)

CO[C@H](C)[C@@](N)(S)[SiH2]C → CO[C@H](C)[C@@]([NH3+])([S-])[SiH2]C ([1,3] hydrogen shift)

Reactant (Å):
C -0.15 2.72 -1.66
O -0.73 1.81 -0.76
C 0.06 0.65 -0.53
C -0.09 -0.34 -1.66
C -0.32 0.13 0.87
N -0.11 1.15 1.90
S -2.11 -0.27 0.85
Si 0.61 -1.41 1.47
C 0.35 -2.97 0.47
H -0.82 3.57 -1.73
H 0.82 3.06 -1.30
H -0.03 2.29 -2.66
H 1.11 0.96 -0.45
H 0.63 -1.15 -1.58
H -1.09 -0.77 -1.67
H 0.08 0.15 -2.62
H 0.88 1.39 1.95
H -0.62 1.99 1.64
H -2.14 -0.73 2.10
H 2.05 -1.07 1.52
H 0.12 -1.63 2.85
H 0.65 -3.83 1.07
H -0.71 -3.08 0.22
H 0.93 -2.98 -0.45

Transition state (Å), 1.13 eV above it:
C -0.04 2.83 -1.46
O -0.67 1.86 -0.65
C 0.07 0.65 -0.54
C -0.06 -0.21 -1.78
C -0.41 -0.08 0.72
N -0.61 0.93 1.83
S -2.15 -0.71 0.71
Si 0.69 -1.50 1.30
C 0.33 -3.14 0.52
H -0.67 3.71 -1.45
H 0.95 3.09 -1.06
H 0.08 2.49 -2.49
H 1.13 0.92 -0.38
H 0.56 -1.10 -1.69
H -1.10 -0.51 -1.90
H 0.26 0.33 -2.67
H 0.07 0.89 2.59
H -0.66 1.86 1.42
H -1.78 0.39 1.89
H 2.11 -1.12 1.06
H 0.49 -1.54 2.77
H 0.99 -3.90 0.93
H -0.71 -3.42 0.72
H 0.47 -3.11 -0.56

Product (Å), at 0.62 eV:
C -0.03 2.80 -1.50
O -0.64 1.87 -0.63
C 0.08 0.64 -0.52
C 0.01 -0.18 -1.79
C -0.51 -0.12 0.67
N -0.61 0.96 1.78
S -2.17 -0.77 0.53
Si 0.53 -1.54 1.36
C 0.31 -3.18 0.52
H -0.58 3.73 -1.39
H 1.02 2.97 -1.22
H -0.08 2.48 -2.54
H 1.13 0.89 -0.30
H 0.56 -1.12 -1.66
H -1.03 -0.42 -2.01
H 0.46 0.35 -2.63
H 0.28 1.30 2.14
H -1.12 1.73 1.33
H -1.19 0.55 2.50
H 1.97 -1.16 1.31
H 0.17 -1.60 2.80
H 1.00 -3.91 0.95
H -0.71 -3.52 0.66
H 0.51 -3.11 -0.55

Bond lengths, start to saddle to product (Å; atoms in order): S7–H19 1.34, 1.66, 2.57; N6–H19 2.78, 1.29, 1.02